Easiest reactions found, calculated (gas phase, no zero-point energy; reactants and products apart; machine-learned potential)

{"reactant": "CC(=C=O)C1CCC1.FB(F)F", "reactions_kj_mol": [{"product": "C[C@@]1(/C=[O+]/[B-](F)(F)F)[C@@H]2CC[C@@H]21", "barrier": 178, "reaction_energy": -34, "error": 4}]}

* * *

{"reactant": "C=C(C)C(=O)C=O", "reactions_kj_mol": [{"product": "CC(C)=C=O.[C-]#[O+]", "barrier": 204, "reaction_energy": 7, "error": 1, "type": "loss of carbon monoxide"}, {"product": "CC1=C(C=O)OC1", "barrier": 221, "reaction_energy": 97, "error": 1, "type": "ring closure (ring of 4)"}, {"product": "C=C(C)[C]O.[C-]#[O+]", "barrier": 252, "reaction_energy": 225, "error": 1, "type": "loss of carbon monoxide"}]}

* * *

{"reactant": "CS(=O)CC(O)=C=O", "reactions_kj_mol": [{"product": "C=C(O)C(=O)OSC", "barrier": 80, "reaction_energy": -120, "error": 2, "type": "[2,3] sigmatropic shift"}, {"product": "[CH2-][S+]1CC(O)C(=O)O1", "barrier": 181, "reaction_energy": -51, "error": 3}, {"product": "[CH2-][S+]1CC(O)=C(O)O1", "barrier": 226, "reaction_energy": 55, "error": 3}, {"product": "[CH2-][S+](O)CC(O)=C=O", "barrier": 228, "reaction_energy": 131, "error": 2, "type": "[1,3] hydrogen shift"}, {"product": "O=CC1(O)CS(=O)C1", "barrier": 231, "reaction_energy": -45, "error": 3}, {"product": "CS(=O)CC=O.[C-]#[O+]", "barrier": 279, "reaction_energy": -52, "error": 2, "type": "loss of carbon monoxide"}]}